Isomers by computed energy, eV (gas phase, no zero-point energy; best shapes found; machine-learned potential, ±0.03 eV)

| isomer | energy |
|---|---|
| O=[PH](Br)OC([SiH3])NO | 0.00 |
| ONC(O[SiH3])OPBr | 0.07 |
| ONC([SiH3])OOPBr | 3.97 |

| isomer | energy |
|---|---|
| C/C=C1/CN=C(N)CO1 | 0.00 |
| C/C=C1/CNC(=N)CO1 | 0.12 |
| CCC12CN1C(=N)CO2 | 0.72 |
| C/C=C(/CN=C=N)OC | 0.91 |
| C=C[C@]12CN1[C@@H](N)CO2 | 1.18 |
| CCC1=[O+][CH-]C(N)=NC1 | 1.35 |

| isomer | energy |
|---|---|
| CC(C#N)NN | 0.00 |
| C/C(C=N)=N\N | 0.02 |
| C[C-](C=N)[NH+]=N | 1.02 |
| CC(=C=N)NN | 1.22 |
| CC1(NN)C=N1 | 1.67 |

| isomer | energy |
|---|---|
| C=C1CCN(C=O)C1CC | 0.00 |
| C=C(CCC)CCN=C=O | 0.19 |
| CC/C=C1\CCN=COC1 | 0.93 |
| C#CCCN(C=O)CCC | 1.29 |
| C=C1[CH-]C[NH+](C=O)C1CC | 3.29 |

| isomer | energy |
|---|---|
| CN(C)C(P)=C=C=O | 0.00 |
| CN(C)/C=C1/PC1=O | 0.10 |
| CN(C)C#CC(=O)P | 0.55 |
| CN(C)C#CC(O)=P | 0.80 |
| CN(C)C#CC1OP1 | 0.98 |
| C[N+](C)=C=CC([O-])=P | 1.42 |
| CN1CC1=C=C(O)P | 1.63 |

| isomer | energy |
|---|---|
| C=C=C1CNCC1NC | 0.00 |
| CC#CC1CNCN1C | 0.10 |
| C=NCC(C#CC)NC | 0.49 |
| C=NCC(C)=C=CNC | 0.51 |
| C=N[C@H]1/C(=C/C)[C@@H]1NC | 0.77 |
| CNC1CN2CC(C)=C12 | 1.61 |